Computed reactions and their energies (gas phase, no zero-point energy; relative to the pair in contact; closed-shell steps only; from a machine-learned potential, ±2 kJ/mol)

Reactant: C[O+]=C1C=CC(=C(C)C)C=C1.O
Product: COC1(O)C=CC(=C(C)C)[CH+]C1
Reaction energy: 145 kJ/mol